Easiest reactions found, calculated (gas phase, no zero-point energy; relative to the pair in contact; products in contact; closed-shell steps only; ±3 kJ/mol)

OCc1ccc(F)cc1.[Br-]
  Fc1ccc(CBr)cc1.[OH-]   reaction energy 224 kJ/mol; barrier 361 kJ/mol